Isomers by computed energy, kJ/mol (gas phase, electronic energies; best shapes found)

isomer,energy
CC(Cl)CSC(CO)CO,0
C[C@H](Cl)COC[C@H](S)CO,26 ± 3
C[C@H](CCl)OC[C@H](S)CO,29 ± 3

---

isomer,energy
C[C@@H](C(=O)N(C)S)[C@H](C)F,0
CC[C@]1(O[C@H](C)F)SN1C,107 ± 3
C/C=C(\OC(C)F)N(C)S,108 ± 3

---

isomer,energy
OCC1=NCCNC1,0
C=CNC/C(C)=N/O,141 ± 2
C=CNC/C(C)=N\O,144 ± 2
C=C1CNCCN1O,152 ± 2
CC12CN1CCN2O,219 ± 2
C=C(CNCC)N=O,229 ± 2
C=C1CNCC[NH+]1[O-],243 ± 2

---

isomer,energy
CC1C=C(CCF)OCC1,0
C=CC(C)CC(=O)CCF,19 ± 3
CC(/C=C/CCF)CC=O,38 ± 3
CC(C#CCCF)CCO,129 ± 3
CC(C=C=CCF)CCO,137 ± 3

---

isomer,energy
CC(F)C=S,0
FCCC=S,9 ± 1
C=CC(F)S,12 ± 1
FC/C=C/S,13 ± 1
F/C=C/CS,15 ± 1
F[C@H]1C[C@@H]1S,49 ± 1

---

isomer,energy
C=CC#CC=C=S,0
S=C=C=C=C1CC1,74 ± 2
C=C1CC1=C=C=S,99 ± 2
S=C1C=C1C1=CC1,159 ± 2